Calculated reactions (gas phase, electronic energies; relative to separate molecules; closed-shell steps only; from a machine-learned potential)

reactant: CN1C(=N)C1=O.CP(=[NH2+])=C([O-])F
product: CN1C(=O)/C1=N\C(O)(F)P(C)N
barrier: 169 ± 4 kJ/mol

---

reactant: CO/C(=N/C(F)Cl)C(=O)O
product: COC(/N=C(/F)Cl)=C(O)O
barrier: 237 ± 3 kJ/mol

reactant: CO/C(=N/C(F)Cl)C(=O)O
product: CO[C@@]1(/N=C(/F)Cl)O[C@H]1O
barrier: 299 ± 3 kJ/mol

---

reactant: C#CPNOC.CC(C)(F)CS
product: CONP/C=C/SCC(C)(C)F
barrier: 178 ± 4 kJ/mol

reactant: C#CPNOC.CC(C)(F)CS
product: CON[PH]#CCSCC(C)(C)F
barrier: 208 ± 9 kJ/mol

reactant: C#CPNOC.CC(C)(F)CS
product: CONP1CC1SCC(C)(C)F
barrier: 265 ± 9 kJ/mol

---

reactant: O=C1OS[C@@H]2OC=C[C@H]12
product: O=C/C=C1\CSOC1=O
barrier: 246 ± 3 kJ/mol

reactant: O=C1OS[C@@H]2OC=C[C@H]12
product: O=C(OS)c1ccoc1
barrier: 249 ± 3 kJ/mol

reactant: O=C1OS[C@@H]2OC=C[C@H]12
product: O=CC1C=CSOC1=O
barrier: 256 ± 3 kJ/mol

reactant: O=C1OS[C@@H]2OC=C[C@H]12
product: OC1=C2C=COC2SO1
barrier: 312 ± 3 kJ/mol

reactant: O=C1OS[C@@H]2OC=C[C@H]12
product: O[C@]12OS[C@@H]3OC=C1[C@@H]32
barrier: 344 ± 3 kJ/mol

reactant: O=C1OS[C@@H]2OC=C[C@H]12
product: O=C=C1C=COC1SO
barrier: 349 ± 3 kJ/mol

---

reactant: NC(=O)/C(=C\Cl)CS
product: NC1(O)SC/C1=C/Cl
barrier: 150 ± 2 kJ/mol

reactant: NC(=O)/C(=C\Cl)CS
product: N=C(O)/C(=C\Cl)CS
barrier: 189 ± 2 kJ/mol

reactant: NC(=O)/C(=C\Cl)CS
product: NC(=O)C1(CCl)CS1
barrier: 247 ± 2 kJ/mol

reactant: NC(=O)/C(=C\Cl)CS
product: NC1=C(CS)C(Cl)O1
barrier: 258 ± 2 kJ/mol

reactant: NC(=O)/C(=C\Cl)CS
product: C=S.NC(O)=C=CCl
barrier: 267 ± 2 kJ/mol

---

reactant: C/C(=C\Br)C(=C=O)C(N)N
product: C/C(=C\Br)C(C=O)=C(N)N
barrier: 168 ± 3 kJ/mol

reactant: C/C(=C\Br)C(=C=O)C(N)N
product: CC(=C=C(N)N)CBr.[C-]#[O+]
barrier: 245 ± 3 kJ/mol

reactant: C/C(=C\Br)C(=C=O)C(N)N
product: C/C(=C\Br)C(=C=O)C=N.N
barrier: 247 ± 3 kJ/mol

reactant: C/C(=C\Br)C(=C=O)C(N)N
product: C/C(=C\Br)C1=C(O)NC1N
barrier: 259 ± 3 kJ/mol

reactant: C/C(=C\Br)C(=C=O)C(N)N
product: C[C@@H]1C(=C(N)N)C(=O)[C@@H]1Br
barrier: 308 ± 3 kJ/mol